Easiest reactions found, calculated (gas phase, electronic energies; products apart)

**CCC1(OC)CC=C1O**
1. C=C/C(O)=C(\CC)OC; Ea = 31 ± 1 kcal/mol, reaction energy -9 ± 1 kcal/mol  (ring opening)
2. C=O.CCC1=C(O)CC1; Ea = 50 ± 1 kcal/mol, reaction energy 11 ± 1 kcal/mol  (loss of formaldehyde)
3. CCC1(OC)CCC1=O; Ea = 69 ± 1 kcal/mol, reaction energy -13 ± 1 kcal/mol
4. C/C=C1/CC=C1O.CO; Ea = 72 ± 1 kcal/mol, reaction energy 17 ± 1 kcal/mol  (loss of methanol)
5. CCC(CC=C=O)OC; Ea = 74 ± 1 kcal/mol, reaction energy -11 ± 1 kcal/mol

**O=C=C=C1ONC1F**
1. N=CF.O=C=C=C=O; Ea = 22 ± 2 kcal/mol, reaction energy -59 ± 1 kcal/mol  (retro-[2+2] cycloaddition)
2. F.O=C=C=C1C=NO1; Ea = 56 ± 1 kcal/mol, reaction energy 11 ± 1 kcal/mol  (loss of hydrogen fluoride)
3. O=C=C[C@]12ON1[C@@H]2F; Ea = 77 ± 1 kcal/mol, reaction energy 12 ± 1 kcal/mol

**CN1COC(=O)C12CC[SiH2]2**
1. CN1COC2=C1CC[SiH2]O2; Ea = 27 ± 1 kcal/mol, reaction energy -16 ± 1 kcal/mol  ([1,3] shift of a group)
2. CN(C=O)C1(C=O)CC[SiH2]1; Ea = 79 ± 1 kcal/mol, reaction energy -1 ± 1 kcal/mol
3. C=NCO/C(O)=C1/CC[SiH2]1; Ea = 84 ± 1 kcal/mol, reaction energy 31 ± 1 kcal/mol

**CP1C[C@]12C[C@]2(S)Br**
1. C/P=C(\C)CC(=S)Br; Ea = 41 ± 1 kcal/mol, reaction energy -17 ± 1 kcal/mol
2. CP(Br)CC1=C(S)C1; Ea = 41 ± 1 kcal/mol, reaction energy -7 ± 1 kcal/mol
3. Br.CP1CC12CC2=S; Ea = 43 ± 1 kcal/mol, reaction energy 19 ± 1 kcal/mol  (loss of hydrogen bromide)
4. CP1CC1(C)C(=S)Br; Ea = 57 ± 1 kcal/mol, reaction energy -23 ± 1 kcal/mol
5. CP1CC12C=C2Br.S; Ea = 79 ± 2 kcal/mol, reaction energy 47 ± 1 kcal/mol  (loss of hydrogen sulfide)